Loss of methanol: 12 computed examples (gas phase, electronic energies; products apart; closed-shell steps only)

barrier, reaction energy in kcal/mol
CO[C@](C)(S)C[C@@H]1C=NC1>>CC(=S)CC1C=NC1.CO  38.8 ± 0.7  15.6 ± 0.7
C=C[C@H](Br)[C@](O)(OC)SC>>C=CC(Br)C(=O)SC.CO  40.1 ± 0.7  1.4 ± 0.7
CO[C@H](O)[C@H]1CC1=N>>CO.N=C1CC1C=O  44.4 ± 0.6  12.7 ± 0.6
CO[C@H](O)C[C@@H](N)CO>>CO.NC(CO)CC=O  45.9 ± 0.6  16.9 ± 0.6
C=C(OC(C)C)N(C)OC>>C=NC(=C)OC(C)C.CO  55.7 ± 0.7  -18.1 ± 0.7
C=CCN(OC)C(=O)O>>C=C/C=N\C(=O)O.CO  65.4 ± 0.6  -17.8 ± 0.6
COC1(F)C=NCC1>>CO.FC1=CN=CC1  73.8 ± 0.6  24.9 ± 0.6
CC[C@]1(OC)C[C@H]1OC>>CCC1=CC1OC.CO  76.6 ± 0.4  34.4 ± 0.4
C#C[C@H](Cl)[C@@H](CC)OC>>C#CC(Cl)/C=C\C.CO  77.7 ± 0.7  18.2 ± 0.6
COCC(O)(C=N)CF>>CO.N=CC(=O)CCF  80.3 ± 0.6  6.5 ± 0.6
C=C(C/N=C\O)OC>>C#CC/N=C\O.CO  84.9 ± 0.6  37.6 ± 0.6
CNC(=O)O>>CO.N=C=O  110.5 ± 0.4  29.8 ± 0.3